Easiest calculated reactions found for CC/C=C/C=O, by partner (gas phase, no zero-point energy; relative to separate molecules; from a machine-learned potential)

| partner | products | barrier (kcal/mol) | reaction energy (kcal/mol) |
|---|---|---|---|
| ozone | CC[C@H]1OOO[C@@H]1C=O | 3.7 ± 0.5 | -52.0 ± 0.4 |
| phosphaethene | CCC1C=COCP1 | 12.4 ± 0.6 | -25.6 ± 0.6 |
| hydrazoic acid | CC/C=C/C(O)N=[N+]=[N-] | 19.8 ± 0.7 | -7.9 ± 0.6 |
| formonitrile oxide | CCC(C#[N+][O-])/C=C\O | 23.3 ± 0.7 | -14.8 ± 0.6 |
| water | CCC(O)/C=C\O | 25.7 ± 0.3 | -4.4 ± 0.3 |
| cyclopentadiene | CCC(CC=O)C1C=CC=C1 | 31.9 ± 0.4 | -18.0 ± 0.4 |
| N,N-dimethylvinylamine | CC[C@H]1C=COC[C@H]1N(C)C | 35.5 ± 0.8 | -18.0 ± 0.8 |